Computed reactions, easiest found (gas phase, no zero-point energy; machine-learned potential, ±0.3 kcal/mol)

Start: C[C@@]12CC[C@@](C)(C1)O2

| product | reaction energy (kcal/mol) | barrier (kcal/mol) | kind |
|---|---|---|---|
| C=C(C)CCC(C)=O | -8.7 | 52.0 |  |
| C[C@@]12[CH-][C@@](C)(CC1)[OH+]2 | +75.7 | 77.9 | hydrogen shift |